Easiest reactions found, calculated (gas phase, electronic energies; relative to separate molecules; products apart, ions in contact; closed-shell steps only)

{
  "reactant": "C/C=C(O)/C(CC)=N\\SC",
  "reactions_kj_mol": [
    {
      "product": "C/C=C(O)/C(=C/C)NSC",
      "barrier": 263,
      "reaction_energy": 22,
      "error": 3,
      "type": "[1,3] hydrogen shift"
    },
    {
      "product": "CCC(=O)/C(CC)=N\\SC",
      "barrier": 266,
      "reaction_energy": -32,
      "error": 3,
      "type": "[1,3] hydrogen shift"
    },
    {
      "product": "CC/C(N=S)=C(\\O)C(C)C",
      "barrier": 266,
      "reaction_energy": 34,
      "error": 9,
      "type": "[1,5] shift of a group"
    },
    {
      "product": "C/C=C1\\OC1(CC)NSC",
      "barrier": 318,
      "reaction_energy": 92,
      "error": 3
    }
  ]
}

{
  "reactant": "BrC1=C=NNC1.C1N[C@@H]2S[C@H]12",
  "reactions_kj_mol": [
    {
      "product": "BrC1=CN=[NH+]C1.[S-]C1C=CN1",
      "barrier": 49,
      "reaction_energy": -104,
      "error": 9
    }
  ]
}

{
  "reactant": "CN1CONC1N=N",
  "reactions_kj_mol": [
    {
      "product": "C/N=C\\N.C=O.N#N",
      "barrier": 110,
      "reaction_energy": -302,
      "error": 2
    },
    {
      "product": "C/N=C/ON/C=N\\N",
      "barrier": 186,
      "reaction_energy": -23,
      "error": 3
    },
    {
      "product": "C=NCON/C=N\\N",
      "barrier": 232,
      "reaction_energy": 22,
      "error": 2
    },
    {
      "product": "C=NCON/C=N/N",
      "barrier": 262,
      "reaction_energy": 28,
      "error": 3
    }
  ]
}

{
  "reactant": "C#C[C@@H]1CCC[C@H]1N",
  "reactions_kj_mol": [
    {
      "product": "C#CC1=CCCC1.N",
      "barrier": 265,
      "reaction_energy": 46,
      "error": 2,
      "type": "loss of ammonia"
    },
    {
      "product": "C#CCCCCC=N",
      "barrier": 398,
      "reaction_energy": 48,
      "error": 2
    },
    {
      "product": "C#CC(C=N)CCC",
      "barrier": 413,
      "reaction_energy": 52,
      "error": 2
    }
  ]
}